Loss of hydrogen sulfide, calculated (gas phase, electronic energies; products apart; closed-shell steps only)

reaction energy, barrier in kcal/mol
- NN1C[C@@H](F)O[C@@]1(N)S → N=C1OC(F)CN1N.S: +6.9 ± 0.7, 24.8 ± 0.7
- N=C(O)N/C=C/C(N)S → N=C/C=C/NC(=N)O.S: +10.3 ± 0.6, 32.4 ± 0.6
- C[C@@H](P)[C@@H](O)S → CC(P)C=O.S: +9.9 ± 0.4, 47.0 ± 0.4
- CCC(O)C(C)(C)/C(S)=N/O → CCC(O)C(C)(C)C#[N+][O-].S: +31.7 ± 0.8, 48.0 ± 0.8
- CC1C(=S)CC(N)=C1C(=S)S → CC1C(=S)CC(=N)C1=C=S.S: +39.0 ± 0.8, 48.1 ± 0.8
- CCC1(S)CNC1 → CCC1=CNC1.S: +23.5 ± 0.5, 66.0 ± 0.5
- CC[C@@H]1CC[C@@H](S)C1 → CCC1CC=CC1.S: +19.2 ± 0.6, 67.4 ± 0.6
- N#Cc1ccc([C@@H]2CC[C@@H](S)C2)cc1 → N#Cc1ccc(C2CC=CC2)cc1.S: +19.2 ± 1.0, 67.7 ± 1.0
- CC[C@@H]1CC[C@@H](S)C1 → CCC1C=CCC1.S: +19.1 ± 0.6, 70.0 ± 0.6
- CCC1(S)CNC1 → CC=C1CNC1.S: +23.0 ± 0.5, 73.1 ± 0.5
- CCCC#CC(C)CS → C=C(C)C#CCCC.S: +17.9 ± 0.6, 73.3 ± 0.6
- S[C@@H]1CC[C@@H](Oc2ccccc2)C1 → C1=CC(Oc2ccccc2)CC1.S: +20.1 ± 0.9, 73.3 ± 0.9